Calculated reactions and barriers (gas phase, no zero-point energy; closed-shell steps only)

C1C2C[NH:1]N1[PH:2]C2>>C1C2C[NH2+:1]N1[P-:2]C2
broken P2–H3; formed N1–H3
Ea = 42 ± 1 kcal/mol   energy change 37 ± 1 kcal/mol

C1C2C[N:2]([NH:1]1)[PH:3]C2>>C1C2C[N:2]=[PH:3](C2)[NH:1]1
broken N1–N2; formed N1–P3
Ea = 52 ± 2 kcal/mol   energy change -10 ± 1 kcal/mol

C1N[N:1]2[CH2:2]C1C[PH:3]2>>C1N[N:1]=[P:3]CC1[CH3:2]
broken N1–C2, P3–H4; formed C2–H4
Ea = 60 ± 2 kcal/mol   energy change -6 ± 1 kcal/mol

C1PN2C[CH:3]1[CH2:1][NH:2]2>>C1PN([N:2]=[CH2:1])C[CH2:3]1
broken C1–C3, N2–H4; formed C3–H4
Ea = 113 ± 1 kcal/mol   energy change 2 ± 1 kcal/mol